Calculated reaction path (gas phase, no zero-point energy; ±0.6 kcal/mol)

N=C(CBr)c1ccco1 → N/C(=C/Br)c1ccco1 ([1,3] hydrogen shift)

15
reactant, positions in Å
C -0.98 -0.70 -0.59
C -1.97 -0.99 0.50
N -1.25 -1.13 -1.76
C 0.19 0.09 -0.24
C 0.66 0.61 0.93
C 1.87 1.30 0.61
C 2.04 1.15 -0.72
O 1.03 0.42 -1.26
Br -1.25 -2.28 1.77
H -2.22 -0.11 1.08
H -2.85 -1.44 0.06
H -0.51 -0.85 -2.41
H 0.21 0.49 1.90
H 2.52 1.83 1.28
H 2.79 1.49 -1.41

15
transition state, 61.8 kcal/mol above the reactant
C -1.00 -0.56 -0.38
C -2.03 -1.06 0.51
N -1.49 -0.80 -1.58
C 0.26 0.07 -0.11
C 0.86 0.49 1.04
C 2.10 1.07 0.66
C 2.17 0.96 -0.70
O 1.07 0.35 -1.19
Br -1.50 -1.88 2.17
H -2.76 -0.28 0.73
H -2.42 -1.36 -0.94
H -1.19 -0.24 -2.37
H 0.45 0.38 2.03
H 2.85 1.50 1.30
H 2.91 1.25 -1.42

15
product, 6.0 kcal/mol relative to the reactant
C -1.12 -0.50 -0.23
C -2.01 -0.87 0.71
N -1.43 -0.68 -1.58
C 0.21 0.03 0.02
C 1.05 0.12 1.09
C 2.24 0.76 0.63
C 2.04 1.02 -0.69
O 0.81 0.58 -1.08
Br -1.77 -0.80 2.57
H -2.98 -1.27 0.43
H -2.41 -0.72 -1.77
H -0.96 -0.02 -2.18
H 0.86 -0.24 2.09
H 3.12 1.00 1.19
H 2.63 1.49 -1.45

Bond lengths, start to saddle to product (Å; atoms in order): C2-H11 1.08, 1.54, 2.52; N3-H11 2.45, 1.26, 1.01